[R]C1CO1 with 1-methoxybutadiene (addition): computed barriers for 5 substituents R (electronic energies, gas phase; relative to separate molecules; closed-shell steps only; lowest routes found)

R = 2-oxopropyl: C=C/C=C/OC.CC(=O)CC1CO1 → COC/C=C\CC1(CC(C)=O)CO1

barrier, kJ/mol
BrC1CO1.C=C/C=C/OC → COC/C=C\CC1(Br)CO1: 236 ± 3
C=C/C=C/OC.ClC1CO1 → COC/C=C\CC1(Cl)CO1: 241 ± 3
C=C/C=C/OC.FC(F)(F)OC1CO1 → COC/C=C\CC1(OC(F)(F)F)CO1: 255 ± 4
C=C/C=C/OC.CC(=O)CC1CO1 → COC/C=C\CC1(CC(C)=O)CO1: 256 ± 9
C=C/C=C\OC.COCC1CO1 → COC/C=C\CC1(COC)CO1: 268 ± 9